Calculated relative energies of isomers, kcal/mol (electronic energies, gas phase; best shapes found; machine-learned potential, ±0.4 kcal/mol)

C1=COCC(c2ccco2)C1 < C=CCC(C=O)c1ccco1 < C=CCO/C=C/c1ccco1
0.0, 7.4, 20.6